Computed reactant, transition state and product (electronic energies, gas phase; ±0.6 kcal/mol)

CC(Cl)(C#N)OC1=CC1 → CC(Cl)=C=NC1CC1=O ([3,3] sigmatropic shift)

Reactant (Å):
C 1.08 2.16 0.20
C 0.20 1.00 -0.16
Cl -1.49 1.57 -0.43
C 0.64 0.36 -1.42
N 1.05 -0.10 -2.40
O 0.24 0.10 0.90
C -0.43 -1.06 0.73
C -0.86 -2.15 1.27
C -1.08 -1.97 -0.25
H 0.71 2.60 1.12
H 1.08 2.90 -0.59
H 2.10 1.80 0.36
H -0.99 -2.81 2.10
H -0.47 -2.54 -0.94
H -2.08 -1.73 -0.61

Transition state (Å), 39 kcal/mol above it:
C 1.26 2.15 0.12
C 0.39 1.25 -0.68
Cl -0.88 1.99 -1.57
C 0.78 -0.00 -1.09
N 0.94 -1.17 -1.17
O -0.66 0.40 1.01
C -0.82 -0.81 0.81
C -0.24 -2.02 0.63
C -1.68 -1.87 0.17
H 0.64 2.72 0.81
H 1.79 2.85 -0.54
H 1.98 1.57 0.68
H 0.55 -2.73 0.80
H -1.87 -1.88 -0.90
H -2.46 -2.32 0.78

Product (Å), at -1 kcal/mol:
C 0.89 2.34 -0.67
C 0.51 1.05 -1.32
Cl -0.17 1.15 -2.92
C 0.67 -0.13 -0.79
N 0.92 -1.23 -0.30
O -0.19 -0.79 2.84
C -0.49 -1.25 1.78
C -0.02 -1.92 0.54
C -1.49 -1.41 0.72
H 0.02 3.00 -0.59
H 1.65 2.86 -1.25
H 1.28 2.15 0.33
H 0.12 -2.99 0.55
H -1.76 -0.51 0.16
H -2.25 -2.17 0.81

Changing bonds at start, saddle and product (Å; atoms numbered as listed): C2–O6 1.40, 2.16, 4.61; N5–C8 4.62, 2.32, 1.44